Loss of hydrogen sulfide, calculated reaction energy and barrier (electronic energies, gas phase; products apart; closed-shell steps only)

reaction energy, barrier in kcal/mol
N[C@@H](S)C1=N[C@H]1F | N=CC1=NC1F.S | 18.4 ± 0.5 | 46.3 ± 0.5
C[C@H](C(=O)CF)[C@@H](C)S | C=CC(C)C(=O)CF.S | 21.3 ± 0.6 | 72.5 ± 0.6
CC([SiH3])(P)S | CC([SiH3])=P.S | 18.6 ± 0.3 | 56.9 ± 0.4
CCCC(S)S | CCCC=S.S | 18.5 ± 0.4 | 46.3 ± 0.4
C#CC(S)(S)CC | C#CC(=S)CC.S | 12.8 ± 0.5 | 45.8 ± 0.5
CCCC(S)S | CC/C=C/S.S | 19.3 ± 0.4 | 64.6 ± 2.0